Computed reactions and their energies (gas phase, no zero-point energy; relative to separate molecules; machine-learned potential)

{"reactant": "C=CO.CC#C/C=C/C=O", "reactions_kcal_mol": [{"product": "CC1=C=C[C@@H](C=O)C[C@H]1O", "reaction_energy": -12.5, "error": 0.4, "type": "[4+2] cycloaddition"}]}

{"reactant": "CP(C)/C=C/C=O.CP(C)C", "reactions_kcal_mol": [{"product": "CP(C)CC(/C=C\\O)P(C)C", "reaction_energy": -10.8, "error": 0.8, "type": "addition"}]}

{"reactant": "Br.Cc1ccc(/C=C\\C=O)cc1", "reactions_kcal_mol": [{"product": "Cc1ccc(C(Br)CC=O)cc1", "reaction_energy": -18.8, "error": 0.8, "type": "addition"}, {"product": "C[C@]1(Br)C=C[C@H](/C=C\\C=O)C=C1", "reaction_energy": 14.4, "error": 0.9, "type": "addition"}, {"product": "Cc1ccc(CC(Br)C=O)cc1", "reaction_energy": -18.7, "error": 0.8, "type": "addition"}, {"product": "C[C@@H]1C=CC(/C=C\\C=O)=C[C@H]1Br", "reaction_energy": 11.3, "error": 0.9, "type": "addition"}]}